Loss of formaldehyde, calculated barrier and reaction energy (gas phase, electronic energies; products apart; closed-shell steps only)

(barrier, reaction energy; kcal/mol)
- C=C=C(OCO)C(C)(C)C → C=CC(=O)C(C)(C)C.C=O: 31.6 ± 0.4, -7.1 ± 0.4
- C=C1PCCC1(N)OC → C=O.CC1=C(N)CCP1: 42.7 ± 0.6, 6.7 ± 0.6
- CCOCN(C)C(=O)Cl → C=O.CCN(C)C(=O)Cl: 83.0 ± 0.6, 14.2 ± 0.6
- COC(=O)[C@@H]1CC[C@H](CN)CC1 → C=O.NC[C@@H]1CC[C@H]([C]O)CC1: 111.7 ± 0.8, 90.2 ± 0.8
- COC(=O)[C@@H]1CC[C@@H](CCl)CC1 → C=O.O[C][C@@H]1CC[C@@H](CCl)CC1: 112.8 ± 0.8, 90.5 ± 0.8